Calculated reactions and barriers (gas phase, no zero-point energy; products apart; closed-shell steps only)

reactant: C=[C:1]([CH3:2])[O:3]/C(C)=[C:4](/C)OC
product: C=[C:1]=[CH2:2].CO[CH:4](C)C(C)=[O:3]
bonds: broken C1–O3, C2–H5; formed C4–H5
reaction energy: +19.6 ± 0.4 kcal/mol
barrier: 61.5 ± 0.4 kcal/mol

reactant: CO/[C:2](C)=C(/C)OC(C)=[CH2:1]
product: CO[C:2]1(C)[C-](C)[O+]=C(C)[CH2:1]1
bonds: formed C1–C2
reaction energy: +26.1 ± 2.0 kcal/mol
barrier: 66.1 ± 2.0 kcal/mol

reactant: CO/C(C)=[C:3](/C)[O:2]C(C)=[CH2:1]
product: CO/C(C)=[C:3](/C)[CH2:1]C(C)=[O:2]
bonds: broken O2–C3; formed C1–C3
reaction energy: -20.9 ± 0.4 kcal/mol
barrier: 68.2 ± 0.4 kcal/mol

reactant: CO/C(C)=C(/C)[O:3][C:2](C)=[CH2:1]
product: CO/C(C)=C(/C)[OH:3].C[C:2]#[CH:1]
bonds: broken C1–H4, C2–O3; formed O3–H4
reaction energy: +26.4 ± 0.4 kcal/mol
barrier: 80.0 ± 0.4 kcal/mol

reactant: C=[C:1]([CH3:2])[O:3]/C(C)=C(/C)OC
product: C=[C:1]=[CH2:2].CO/C(C)=C(/C)[OH:3]
bonds: broken C1–O3, C2–H4; formed O3–H4
reaction energy: +27.7 ± 0.4 kcal/mol
barrier: 80.8 ± 0.4 kcal/mol